Calculated reactions (gas phase, electronic energies; relative to separate molecules; closed-shell steps only)

C=NCC(=C=C=S)C(C)C
- C=NCC(=S)C#CC(C)C: activation energy 137 ± 3 kJ/mol  ([3,3] sigmatropic shift)
- C#N.C=C(C=C=S)C(C)C: activation energy 175 ± 3 kJ/mol  (loss of hydrogen cyanide)
- CC(C)C1C=NCC1=C=S: activation energy 189 ± 3 kJ/mol
- C=N/C=C(\C#CS)C(C)C: activation energy 243 ± 3 kJ/mol  ([1,5] hydrogen shift)

* * *

C=[N+](CCCl)[B-](F)(F)F
- C=C[N+](=C)[B-](F)(F)F.Cl: activation energy 280 ± 3 kJ/mol  (loss of hydrogen chloride)
- F[B-](F)(F)[N+]1(CCl)CC1: activation energy 285 ± 3 kJ/mol
- C=[N+]([CH-]CCl)B(F)F.F: activation energy 304 ± 3 kJ/mol  (loss of hydrogen fluoride)
- C[N+]1([B-](F)(F)F)CC1Cl: activation energy 317 ± 9 kJ/mol
- C=CCl.C=[NH+][B-](F)(F)F: activation energy 348 ± 3 kJ/mol
- C=NB(F)F.FCCCl: activation energy 364 ± 3 kJ/mol
- Cl.F[B-](F)(F)[N+]1=CCC1: activation energy 421 ± 3 kJ/mol  (loss of hydrogen chloride)

* * *

CCOC1SS1.FC1=CN1CBr
- CCO[C@H]([S-])S[C@H]1C(F)=[N+]1CBr: activation energy 119 ± 9 kJ/mol